Computed reactions and barriers (gas phase, electronic energies)

reactant: C[C@@H]1[C@H:2]([CH+:1]P(C)C)[CH2:3]1
product: CC([CH:2]=[C:1]=[P+](C)C)[CH3:3]
bonds: broken C1–H4, C2–C3; formed C3–H4
reaction energy: 0.19 ± 0.02 eV
barrier: 1.73 ± 0.02 eV

reactant: C[C@H:2]1C[C@H:1]1[CH+][P:3](C)[CH3:4]
product: C[CH+:2]C[CH:1](/C=[P:3]/C)[CH3:4]
bonds: broken C1–C2, P3–C4; formed C1–C4
reaction energy: 1.19 ± 0.02 eV
barrier: 3.56 ± 0.03 eV

reactant: C[P:5](C)[CH+][C@@H:1]1[CH2:2][C@@H:3]1[CH3:4]
product: C[P:5](C)(=C[CH+:1][CH:3]=[CH2:2])[CH3:4]
bonds: broken C1–C2, C3–C4; formed C4–P5
reaction energy: -1.58 ± 0.02 eV
barrier: 3.58 ± 0.09 eV